Calculated reaction path (gas phase, no zero-point energy; ±3 kJ/mol)

CC1=C(CC#N)CNCC1 → C#N.C=C1CCNCC1=C (loss of hydrogen cyanide)

Start (Å)
C 0.638 -1.924 0.768
C 0.205 -0.725 -0.018
C 0.299 0.535 0.423
C 0.815 0.883 1.805
C -0.116 0.477 2.862
N -0.859 0.137 3.680
C -0.150 1.716 -0.404
N -0.460 1.421 -1.792
C -1.192 0.165 -1.904
C -0.403 -1.020 -1.366
H 1.215 -2.601 0.135
H 1.241 -1.675 1.639
H -0.234 -2.480 1.120
H 1.776 0.410 2.002
H 0.966 1.959 1.888
H -1.032 2.163 0.068
H 0.626 2.485 -0.382
H 0.406 1.341 -2.312
H -2.117 0.276 -1.334
H -1.468 0.010 -2.946
H 0.390 -1.298 -2.069
H -1.050 -1.897 -1.278

Saddle point (Å), 257 kJ/mol above the start
C 0.730 -1.843 0.672
C 0.399 -0.760 -0.149
C 0.491 0.532 0.348
C 0.762 0.716 1.766
C -0.324 -0.155 2.572
N -1.087 0.197 3.430
C -0.063 1.708 -0.415
N -0.435 1.440 -1.794
C -1.129 0.164 -1.911
C -0.258 -1.012 -1.486
H 0.462 -2.846 0.372
H 1.503 -1.763 1.424
H -0.220 -1.218 2.087
H 1.702 0.287 2.107
H 0.684 1.747 2.098
H -0.950 2.069 0.122
H 0.653 2.531 -0.403
H 0.399 1.419 -2.369
H -2.017 0.216 -1.277
H -1.470 0.040 -2.938
H 0.513 -1.182 -2.242
H -0.846 -1.931 -1.428

Product (Å), 112 kJ/mol from the start
C 0.591 -1.917 0.770
C 0.470 -0.887 -0.078
C 0.784 0.507 0.313
C 1.858 0.828 1.041
C -1.587 0.070 2.837
N -2.141 0.794 3.544
C -0.190 1.548 -0.193
N -0.555 1.378 -1.596
C -1.040 0.029 -1.852
C -0.022 -1.055 -1.491
H 0.361 -2.926 0.456
H 0.942 -1.775 1.783
H -1.074 -0.595 2.174
H 2.563 0.076 1.368
H 2.056 1.855 1.314
H -1.116 1.493 0.387
H 0.220 2.545 -0.047
H 0.256 1.559 -2.177
H -1.951 -0.110 -1.266
H -1.317 -0.051 -2.903
H 0.832 -0.957 -2.169
H -0.441 -2.051 -1.631

Changing bonds at start, saddle and product (Å; atoms numbered as listed): C1-H13 1.09, 1.81, 2.55; C4-C5 1.46, 1.61, 3.96; C5-H13 3.43, 1.17, 1.07